Loss of bromide: 13 computed examples (gas phase, electronic energies; relative to the pair in contact; products in contact; closed-shell steps only; from a machine-learned potential)

(barrier, reaction energy; kcal/mol)
CC(C)(C)CBr.[OH-] → CC1(C)CC1.O.[Br-]: 15.5 ± 0.5, -31.4 ± 0.5
CC(=O)OCBr.[Cl-] → C=O.CC(=O)Cl.[Br-]: 18.2 ± 0.5, 8.3 ± 0.6
BrCCc1ccccc1.CC(=O)[O-] → C=Cc1ccccc1.CC(=O)O.[Br-]: 20.0 ± 0.9, -15.3 ± 0.9
CCBr.[OH-] → C=C.O.[Br-]: 4.2 ± 0.3, -38.1 ± 0.4
SCBr.[Cl-] → C=S.Cl.[Br-]: 12.6 ± 0.4, 1.9 ± 0.3
CC(=O)[O-].NCCBr → C=CN.CC(=O)O.[Br-]: 19.5 ± 0.6, -17.6 ± 0.6
C=C[O-].COCBr → C=COC.C=O.[Br-]: 21.0 ± 0.5, -23.0 ± 0.6
CC(=O)[O-].CSCBr → C=S.COC(C)=O.[Br-]: 33.1 ± 0.6, 8.1 ± 0.6
C=CCCBr.[BH4-] → B.C=CCC.[Br-]: 14.6 ± 0.5, -18.4 ± 0.6
CSCBr.[F-] → C=S.CF.[Br-]: 63.1 ± 0.3, -4.5 ± 0.5
C#CCCBr.C[O-] → C#CC=C.CO.[Br-]: 1.1 ± 0.5, -50.6 ± 0.5
NCCBr.[F-] → C=CN.F.[Br-]: 13.2 ± 0.3, -27.0 ± 0.4
CC(=O)NCBr.C[S-] → C=NC(C)=O.CS.[Br-]: 7.0 ± 0.6, -1.6 ± 0.7